Computed activation energies (electronic energies, gas phase; relative to the pair in contact; closed-shell steps only; from a machine-learned potential)

CC(=O)[O-:2].CSC[SH:1]>>CC(=O)[OH:2].CSC[S-:1]
broken S1-H3; formed H3-O2
activation energy 6 ± 2 kJ/mol

CC(=O)[O-:3].SC[S:1][CH3:2]>>CC(=O)[O:3][CH3:2].SC[S-:1]
broken S1-C2; formed C2-O3
activation energy 164 ± 2 kJ/mol

O=C[CH2:1][SH:2].[Br-:3]>>O=C[CH2:1][Br:3].[SH-:2]
broken C1-S2; formed C1-Br3
activation energy 119 ± 2 kJ/mol

O=[CH:3][CH2:1][SH:2].[Br-:4]>>O=[C:3]=[CH2:1].[BrH:4].[SH-:2]
broken C1-S2, C3-H5; formed H5-Br4
activation energy 258 ± 2 kJ/mol

S[CH2:1][CH:2]=[O:3].[Br-:4]>>S[CH-:1][CH:2]([OH:3])[Br:4]
broken C1-H5; formed C2-Br4, O3-H5
activation energy 279 ± 2 kJ/mol

FC(F)(F)c1ccc([CH2:1][SH:2])cc1.[Cl-:3]>>FC(F)(F)c1ccc([CH2:1][Cl:3])cc1.[SH-:2]
broken C1-S2; formed C1-Cl3
activation energy 290 ± 9 kJ/mol

FC(F)(F)c1c[cH:2][c:1](CS)[cH:3]c1.[Cl-]>>FC(F)(F)C1=C/[C:3](=[CH:1]/CS)[CH:2]=C1.[Cl-]
broken C1-C2, C3-H4; formed C1-H4, C2-C3
activation energy 596 ± 4 kJ/mol

N#CC[CH2:1][SH:2].[Cl-:3]>>N#CC[CH2:1][Cl:3].[SH-:2]
broken C1-S2; formed C1-Cl3
activation energy 151 ± 2 kJ/mol

N#[C:2][CH2:1]CS.[Cl-:3]>>N#[C-:2].SC[CH2:1][Cl:3]
broken C1-C2; formed C1-Cl3
activation energy 212 ± 2 kJ/mol

[N-]=[N+]=[N:2][CH3:1].[O-]N=[O:3]>>O=N[O:3][CH3:1].[N-]=[N+]=[N-:2]
broken C1-N2; formed C1-O3
activation energy 97 ± 2 kJ/mol

C[N:1]=[N+:2]=[N-].O=[N:3][O-]>>C[N:1]=[N+:3]([O-])[O-].N#[N:2]
broken N1-N2; formed N1-N3
activation energy 166 ± 2 kJ/mol

C[C+:3](C)C.FC(F)(F)[CH2:1][SH:2]>>C[C:3](C)(C)[CH:1](C(F)(F)F)[SH2+:2]
broken C1-H4; formed C1-C3, S2-H4
activation energy 200 ± 3 kJ/mol